Isomers by computed energy, kcal/mol (electronic energies, gas phase; best shapes found; ±0.5 kcal/mol)

isomer,energy
C/N=C\N=C\ON,0
C=N/C=N\CON,12
C/N=C\[NH+]=C\O[NH-],28